Computed reactions, easiest found (gas phase, electronic energies; products apart; closed-shell steps only; from a machine-learned potential)

Start: C=C=C(C)[C@@H](O)[Si@@H](C)O

| product | barrier (kcal/mol) | reaction energy (kcal/mol) |
|---|---|---|
| CC#CC.C[SiH](O)C=O | 41 ± 1 | 17 ± 1 |
| C=C[C@@]1(C)[C@@H](O)[Si@@]1(C)O | 44 ± 1 | 2 ± 1 |
| C/[Si](O)=C/O.CC#CC | 73 ± 1 | 49 ± 1 |

---

Start: CCC(C)N/C=C(/O)C#N

| product | barrier (kcal/mol) | reaction energy (kcal/mol) |
|---|---|---|
| C/C=C\C.N#CC(O)C=N | 61 ± 1 | 22 ± 1 |
| C=CCC.N#CC(O)C=N | 62 ± 1 | 24 ± 1 |
| CC[C@@H](C)/N=C/[C@@H](O)C#N | 63 ± 1 | -1 ± 1 |
| CCC(C)NCC(=O)C#N | 69 ± 1 | 0 ± 1 |
| CCC(C)N/C=C(/[O-])C#[NH+] | 77 ± 2 | 46 ± 1 |
| C/C=C\C.N#C/C(O)=C\N | 80 ± 1 | 20 ± 1 |